Computed reactions, easiest found (gas phase, no zero-point energy; ±0.02 eV)

reaction, barrier, reaction energy (eV)
CC#CC/C=N\C=O>>CC#C/C=C/N=C\O  1.25  0.02
CC#CC/C=N\C=O>>CC1=C2CC2N=CO1  1.92  0.56
CC#CC/C=N\C=O>>CC1=C=CC=NCO1  2.72  0.83
CC#CC/C=N\C=O>>CC1=C2CC=NC2O1  2.72  0.39
CC#CC/C=N\C=O>>CC1=C2CC2N1C=O  2.88  1.98